Lowest calculated barriers found (gas phase, no zero-point energy; reactants and products apart; closed-shell steps only; ±0.6 kcal/mol)

reaction, barrier, reaction energy (kcal/mol)
C=CC=C=O.c1ccoc1>>O=C1C=CC[C@@H]2OC=C[C@H]12  29  -33
C=CC=C=O.c1ccoc1>>O=C1C=CC[C@@H]2C=CO[C@H]12  30  -28
C=CC=C=O.c1ccoc1>>O=C=C=CCC1C=COC1  50  10
C=CC=C=O.c1ccoc1>>C=CC#COC1CC=CO1  52  27
NC=C=O.NN>>N=CC=O.NN  46  -8
CP(C)C=C=O.NN>>CP(C)/C=C(\O)NN  27  -16
CP(C)C=C=O.NN>>CP(C)C#CO.NN  33  31
NN.O=C=Cc1ccc(F)cc1>>NNC([C]O)c1ccc(F)cc1  50  32
NN.O=C=Cc1ccc(F)cc1>>NN[C@@H]1C=C(F)C=C[C@H]1C=C=O  68  17
C#CCC=C=O.NN>>N[NH2+]/C=[C-]/CC=C=O  29  26
NN.O=C=CCCO>>NN/C(O)=C/CCO  22  -20
NN.O=C=CCCO>>NN.OC#CCCO  36  29
NN.O=C=CCC(=O)O>>NNC(=O)CC=C=O.O  36  -6
NN.O=C=CCC(=O)O>>NNC(=O)CCC(=O)O  37  -45
COCC=C=O.NN>>COC/C=C(\[O-])[NH2+]N  -2  -2